Computed reactions and their energies (gas phase, electronic energies; products apart; closed-shell steps only; ±3 kJ/mol)

reaction, reaction energy (kJ/mol)
CCO[C@H](C)[C@@H](N)C=N -> CCO[C@H](C)[C@H]1N[C@@H]1N | 55
CCO[C@H](C)[C@@H](N)C=N -> CCOC(C)/C(N)=C\N | 3
CCO[C@H](C)[C@@H](N)C=N -> C=C.C[C@@H](O)[C@@H](N)C=N | 67
CCO[C@H](C)[C@@H](N)C=N -> CCOCC.N=CC=N | 93
COc1ccc(CC(Br)N=O)cc1 -> COc1ccc2c(c1)[NH+]([O-])C(Br)C2 | 17
COc1ccc(CC(Br)N=O)cc1 -> COC1=CCC2(C=C1)CC(Br)=NO2 | 23
COc1ccc(CC(Br)N=O)cc1 -> COC1=C[C@H]2ON3[C@H](Br)CC2=C[C@H]13 | 277